Computed reactions, easiest found (gas phase, electronic energies; reactants and products apart; closed-shell steps only; from a machine-learned potential)

reaction, reaction energy, barrier (kJ/mol)
C1CC2(CN2)N1.CNC(=O)CF>>CN[C@@](O)(CF)N1CC[C@]12CN2  11 ± 4  169 ± 4
C=C=C(C)C[C@@H](F)[C@@H](C)O>>C=C[C@]1(C)C[C@@H](F)[C@@H](C)O1  -86 ± 3  227 ± 3
C=C=C(C)C[C@@H](F)[C@@H](C)O>>C=C1O[C@H](C)[C@H](F)C[C@H]1C  -107 ± 3  263 ± 3
C=C=C(C)C[C@@H](F)[C@@H](C)O>>C=C=C(C)C/C=C(\C)O.F  46 ± 3  278 ± 3
C=C=C(C)C[C@@H](F)[C@@H](C)O>>C=C=C(C)CC(F)C=C.O  71 ± 3  302 ± 3
C=C=C(C)C[C@@H](F)[C@@H](C)O>>C=C=C(C)C/C(F)=C\C.O  59 ± 3  321 ± 3
C=C=C(C)C[C@@H](F)[C@@H](C)O>>CC1=CC[C@](F)([C@@H](C)O)C1  -138 ± 3  440 ± 3
CC#CS/C(C#N)=C\CN>>CC(=C=S)N=C=C=CCN  116 ± 3  148 ± 4
CC#CS/C(C#N)=C\CN>>C#CC.N#CC(=S)/C=C/N  29 ± 3  170 ± 3
CC#CS/C(C#N)=C\CN>>C=C=C=[S+][C-](C#N)CCN  135 ± 3  222 ± 3
CC#CS/C(C#N)=C\CN>>CC#CSC(=C=N)C1CN1  147 ± 3  286 ± 3
CC#CS/C(C#N)=C\CN>>CC1[C]SC(C#N)=CCN1  83 ± 3  294 ± 9
CC#CS/C(C#N)=C\CN>>C=C=C=S.N#C/C=C/CN  89 ± 3  310 ± 3
C[C@@H]1[C@H](C)PO[C@@H]1O>>C[C@H](PO)[C@@H](C)C=O  34 ± 2  184 ± 2
C[C@@H]1[C@H](C)PO[C@@H]1O>>CCC(C)POC=O  -3 ± 2  356 ± 2
C=CN(C)CC(O)S>>C[C@@H]1S[C@H](O)CN1C  -79 ± 2  100 ± 2
C=CN(C)CC(O)S>>C[C@@H]1S[C@@H](O)CN1C  -70 ± 2  132 ± 2
C=CN(C)CC(O)S>>C=CN(C)CC=S.O  55 ± 2  174 ± 2
C=CN(C)CC(O)S>>C=CN(C)CC=O.S  52 ± 2  212 ± 2
C=CN(C)CC(O)S>>C=CN(C)/C=C/S.O  42 ± 2  308 ± 2
C[C@@H](CCP)[C@]1(C)C[C@@H]1C>>CC(C)=C(C)C(C)CCP  -18 ± 3  319 ± 3
C[C@@H](CCP)[C@]1(C)C[C@@H]1C>>C=C(C)[C@@H](C)[C@@H](C)CCP  -24 ± 3  321 ± 3
C[C@@H](CCP)[C@]1(C)C[C@@H]1C>>C=C(CCC)C(C)CCP  -22 ± 3  323 ± 9
C[C@@H](CCP)[C@]1(C)C[C@@H]1C>>C=C(C(C)C)C(C)CCP  -21 ± 3  335 ± 9
C[C@@H](CCP)[C@]1(C)C[C@@H]1C>>C=P.CC(C)[C@]1(C)C[C@@H]1C  100 ± 3  394 ± 9
C=C(Cl)OCC.ON1CC12CO2>>CCO[C@@](C)(Cl)ON1C[C@@]12CO2  -105 ± 4  171 ± 4
CCC1=C(P)COC=C1CO>>C=C(P)/C(CC)=C(\C=O)CO  26 ± 3  109 ± 3
CCC1=C(P)COC=C1CO>>C=O.CCC1=C(P)COC=C1  85 ± 3  337 ± 9